[1,3] hydrogen shift, calculated (electronic energies, gas phase; closed-shell steps only; ±0.6 kcal/mol)

(reaction energy, barrier; kcal/mol)
C=C1C(O)=C2POC1CN2N>>C=C1C(=O)[C@H]2PO[C@@H]1CN2N  -45.8  28.3
CC(=S)C(C)NC=S>>CC(=S)C(C)/N=C/S  +13.8  43.7
CN(CNS)C(N)O>>C[NH+](C[N-]S)C(N)O  +40.0  46.9
C=CC(=C=C=O)C(N)=O>>C=CC(=C=C=O)C(=N)O  +13.8  47.4
CC(=C=NN)C#CO>>C/C(C#CO)=C\N=N  -12.3  54.4
CCO/C=C/C(N)=S>>CCOC=C=C(N)S  +34.7  61.6
C=C(N)C#CC(O)F>>CC(=N)C#CC(O)F  -2.9  64.9
OCC(O)N1CCCN1>>OC[C-](O)N1CCC[NH2+]1  +67.5  68.2
CC(=O)CC1CC=CC(=O)C1>>CC(=O)CC1C=C(O)C=CC1  +11.9  70.8
O=C1C=CCC(C2CCC2)C1>>OC1=CC(C2CCC2)CC=C1  +12.7  70.8
O=C1C=CCC(Br)C1>>OC1=C=CCC(Br)C1  +51.7  73.9
O=C1CC=CC1=S>>OC1=CC=CC1=S  +7.7  76.8
O=C(Br)C1CNP(Br)O1>>O/C(Br)=C1\CNP(Br)O1  +18.0  77.7
CC1=CC(C)(CF)N1>>C=C1[CH-]C(C)(CF)[NH2+]1  +46.7  79.4
C=CNN(BOCO)CN>>[CH-]=C[NH2+]N(BOCO)CN  +75.4  79.7